Calculated relative energies of isomers, kcal/mol (gas phase, no zero-point energy; best shapes found; from a machine-learned potential, ±0.4 kcal/mol)

| isomer | energy |
|---|---|
| CNC(=O)C[O-] | 0.0 |
| COCC(=N)[O-] | 3.8 |
| CO/C=C(/N)[O-] | 22.1 |
| CO/C=C(\[NH-])O | 34.3 |

| isomer | energy |
|---|---|
| CN[C@H]1O[C@]2(Br)N[C@H]1CC2=O | 0.0 |
| CN[C@H]1[C@@H]2C[C@@]1(C(=O)Br)ON2 | 47.9 |
| CN[C@H]1OC(Br)=C2C[C@@H]1NO2 | 79.1 |